Easiest reactions found, calculated (gas phase, no zero-point energy; products apart)

product, barrier, reaction energy (kJ/mol)

Start: C#CC1(C=C(C)C)CC1
C=C(C)C1C(=C)C12CC2	209 ± 2	48 ± 2
C=C1CC(C)=CC12CC2	324 ± 2	-135 ± 2

---

Start: C[SiH2]/C=C\C(=O)N=C=O
C[SiH]1CC=C(N=C=O)O1	158 ± 3	-132 ± 3
C[SiH]1C=C/C(=N/C=O)O1	215 ± 3	-102 ± 3
C[SiH]1C=CC(O)=NC1=O	316 ± 3	-8 ± 3

---

Start: CC(/C(O)=C(/N)S)N(C)C
CC(/C(O)=C(/[NH3+])[S-])N(C)C	136 ± 3	73 ± 3

---

Start: CO[C@@]1(N=S)C[C@@H]1N
CO/C(CC=N)=[NH+]\[S-]	25 ± 9	-107 ± 9
CO/C(CC=N)=N\S	68 ± 9	-138 ± 9

---

Start: CN1C[C@@]2(Cl)C=CN[C@@]12C
CNCC1(Cl)C=CN=C1C	190 ± 3	-27 ± 3
CN1CC(Cl)=C[C@H]2N[C@]21C	250 ± 4	34 ± 3

---

Start: CCN(/C=C/F)C(=O)N=O
C/C=N/C=C/F.O=C=NO	175 ± 3	47 ± 3
CCN1C([O-])=N[OH+]/C1=C\F	220 ± 9	93 ± 3
C=C.O=NC(=O)/N=C/CF	260 ± 9	123 ± 9
C=C.O=NC(=O)/N=C\CF	270 ± 9	120 ± 9
C#CN(CC)C(=O)N=O.F	328 ± 9	120 ± 9
C=C.O=NC(=O)N/C=C/F	353 ± 9	81 ± 9
C#CF.CC/N=C(/O)N=O	370 ± 9	258 ± 9